Loss of methylamine, calculated (gas phase, electronic energies; closed-shell steps only; from a machine-learned potential)

(barrier; kcal/mol)
- CC(/C=C\O)CN → C/C=C/C=O.CN: 65.7 ± 0.5
- CC(=O)N(C)C(C)CN → C=CN(C)C(C)=O.CN: 115.4 ± 0.6
- C=C(C)C(C)(NC)OC → C=C(C)C(=C)OC.CN: 75.6 ± 0.6
- CNC1NC=C(CBr)N1C → CN.Cn1cncc1CBr: 47.1 ± 0.7
- C=CO/C(=C\C)C(O)NC → C=CO/C(C=O)=C\C.CN: 40.0 ± 0.7
- CNNCC(O)N(C)O → CN.CN(O)C(O)C=N: 62.8 ± 2.1
- CNC(C)C1=C(N)CSC1=O → C/C=C1\C(=N)CSC1=O.CN: 32.5 ± 0.8
- CN[C@H](CC=S)C[C@@H](C)S → CC(S)/C=C/CC=S.CN: 66.1 ± 0.7
- CCONCNC → C=NOCC.CN: 53.5 ± 0.5
- C=C(OC)C(N)OC → C=C(C=O)OC.CN: 74.6 ± 0.6
- CNC(C)(OCN)N(C)S → C=C(OCN)N(C)S.CN: 71.1 ± 0.7